Lowest calculated barriers found (gas phase, no zero-point energy; relative to separate molecules; products apart, ions in contact; ±0.7 kcal/mol)

Start: CSC(=O)CCF.[SiH4]
1. CSC(CCF)O[SiH3]; activation energy 39.3 kcal/mol; energy change -29.9 kcal/mol
2. CS[SiH3].O=CCCF; activation energy 46.4 kcal/mol; energy change -7.8 kcal/mol
3. CCC(=O)SC.F[SiH3]; activation energy 64.3 kcal/mol; energy change -51.2 kcal/mol
4. O=C(CCF)SC[SiH3].[H][H]; activation energy 80.2 kcal/mol; energy change 5.6 kcal/mol

Start: CSC(=O)CNC(C)=O.[SiH4]
1. CSC(CNC(C)=O)O[SiH3]; activation energy 39.6 kcal/mol; energy change -30.5 kcal/mol
2. CC=O.CSC(=O)CN[SiH3]; activation energy 50.5 kcal/mol; energy change 1.3 kcal/mol
3. CC(=O)[SiH3].CSC(=O)CN; activation energy 68.5 kcal/mol; energy change 16.9 kcal/mol
4. CSC(=O)C([SiH3])NC(C)=O.[H][H]; activation energy 77.2 kcal/mol; energy change 6.1 kcal/mol
5. CC(=O)NCC(=O)SC[SiH3].[H][H]; activation energy 79.3 kcal/mol; energy change 5.8 kcal/mol

Start: CSC(=O)CC1CCC1.[SiH4]
1. CSC(CC1CCC1)O[SiH3]; activation energy 39.1 kcal/mol; energy change -28.6 kcal/mol
2. CS[SiH3].O=CCC1CCC1; activation energy 44.2 kcal/mol; energy change -7.7 kcal/mol
3. O=C(CC1CCC1)SC[SiH3].[H][H]; activation energy 76.8 kcal/mol; energy change 5.2 kcal/mol
4. CSC(=O)C([SiH3])C1CCC1.[H][H]; activation energy 77.6 kcal/mol; energy change 5.2 kcal/mol
5. CSC(=O)CC1([SiH3])CCC1.[H][H]; activation energy 80.4 kcal/mol; energy change 7.8 kcal/mol
6. CC1CCC1.CSC(=O)[SiH3]; activation energy 82.5 kcal/mol; energy change 1.3 kcal/mol

Start: CSC(=O)CS(C)=O.[SiH4]
1. CSC(=O)C[SH+]C.[O-][SiH3]; activation energy 22.9 kcal/mol; energy change -6.3 kcal/mol
2. CSC(CS(C)=O)O[SiH3]; activation energy 44.0 kcal/mol; energy change -30.7 kcal/mol

Start: COC(=O)CC(=O)SC.[SiH4]
1. COC(=O)CC(O[SiH3])SC; activation energy 37.6 kcal/mol; energy change -32.7 kcal/mol
2. COC(CC(=O)SC)O[SiH3]; activation energy 40.8 kcal/mol; energy change -26.7 kcal/mol
3. C=C(O[SiH3])SC.COC=O; activation energy 45.2 kcal/mol; energy change -5.2 kcal/mol
4. CO[SiH3].CSC(=O)CC=O; activation energy 46.3 kcal/mol; energy change -11.1 kcal/mol
5. COC(=O)CC=O.CS[SiH3]; activation energy 46.9 kcal/mol; energy change -8.8 kcal/mol
6. COC(=O)C([SiH3])C(=O)SC.[H][H]; activation energy 71.2 kcal/mol; energy change 4.5 kcal/mol

Start: CSC(=O)CCCO.[SiH4]
1. CSC(CCCO)O[SiH3]; activation energy 41.6 kcal/mol; energy change -29.2 kcal/mol
2. CS[SiH3].O=CCCCO; activation energy 45.8 kcal/mol; energy change -8.1 kcal/mol
3. CSC(=O)CC([SiH3])CO.[H][H]; activation energy 80.8 kcal/mol; energy change 7.0 kcal/mol
4. O=C(CCCO)SC[SiH3].[H][H]; activation energy 82.0 kcal/mol; energy change 6.7 kcal/mol